Calculated reactions, lowest barriers found (electronic energies, gas phase; relative to the pair in contact; products in contact; machine-learned potential, ±0.018 eV)

C/N=C/c1ccccc1.[F-]

| product | barrier (eV) | reaction energy (eV) |
|---|---|---|
| C=N[CH-]c1ccccc1.F | 0.11 | 0.01 |
| C/N=C/F.[c-]1ccccc1 | 2.15 | 1.75 |
| Fc1ccccc1.[CH-]=NC | 2.79 | 2.28 |

---

C=NCC#N.[F-]

| product | barrier (eV) | reaction energy (eV) |
|---|---|---|
| C=N[CH-]C#N.F | 0.17 | 0.00 |
| CC#N.F.[C-]#N | 1.67 | -1.28 |
| C=NCF.[C-]#N | 1.87 | 0.56 |

---

C/C=N\C.[F-]

| product | barrier (eV) | reaction energy (eV) |
|---|---|---|
| C=C[N-]C.F | 0.16 | 0.11 |
| C.F.[CH2-]C#N | 2.27 | -0.47 |
| CF.[CH-]=NC | 2.86 | 2.40 |

---

C/N=C\O.[F-]

| product | barrier (eV) | reaction energy (eV) |
|---|---|---|
| C/N=C\[O-].F | 0.33 | -1.51 |
| C/N=[C-]\O.F | 0.93 | 0.78 |
| C.F.N#C[O-] | 1.79 | -2.43 |

---

C=NCOC(C)=O.[F-]

| product | barrier (eV) | reaction energy (eV) |
|---|---|---|
| C=NCOC(=C)[O-].F | 0.15 | 0.12 |
| COC(C)=O.F.[C-]#N | 2.60 | -0.84 |

---

C=NC.[O-]O

| product | barrier (eV) | reaction energy (eV) |
|---|---|---|
| C=N[CH2-].OO | 0.43 | 0.22 |
| C/N=C\[O-].O | 1.20 | -4.60 |
| CNCO[O-] | 1.57 | -0.45 |
| CN1CO1.[OH-] | 1.69 | -0.20 |
| C=[N-].COO | 1.72 | 1.08 |

---

C/N=C/C(=O)O.[O-]O

| product | barrier (eV) | reaction energy (eV) |
|---|---|---|
| C=N/C=C(/[O-])O.OO | 0.19 | -0.72 |
| C/N=C/C([O-])(O)OO | 1.31 | -0.77 |

---

C=C(C)/C=N/C.[O-]O

| product | barrier (eV) | reaction energy (eV) |
|---|---|---|
| C=C(C)C([N-]C)OO | 0.17 | -0.17 |
| C=C([CH2-])/C=N/C.OO | 0.47 | 0.14 |
| C/N=C/C1(C)CO1.[OH-] | 0.68 | -1.79 |